Loss of carbon monoxide, calculated barrier and reaction energy (gas phase, electronic energies; products apart; closed-shell steps only; from a machine-learned potential)

barrier, reaction energy in kcal/mol
CC[C@H](C)[C@H](C)C(=O)O>>CC[C@H](C)[C@H](C)O.[C-]#[O+]  105.6 ± 0.4  24.9 ± 0.4
CCCC#CSC(=O)Br>>CCCC#CSBr.[C-]#[O+]  64.2 ± 2.1  11.1 ± 0.6
C=C(N)SC(=O)Cl>>C=C(N)SCl.[C-]#[O+]  63.5 ± 0.5  14.8 ± 0.5
O=C(S)Br>>SBr.[C-]#[O+]  65.9 ± 2.1  12.2 ± 0.3
COC/C=C(/C)C=O>>C/C=C/COC.[C-]#[O+]  94.2 ± 0.4  2.3 ± 0.3
O=CC1=NCCC1O>>OC1[C]NCC1.[C-]#[O+]  66.0 ± 0.6  36.0 ± 0.6
CC1C=CCC1=C=O>>CC1C=CC=C1.[C-]#[O+]  70.8 ± 2.0  -3.2 ± 0.3
NN1NC1=C=O>>N=C=NN.[C-]#[O+]  5.5 ± 0.5  -58.1 ± 0.4